Computed reactions and their energies (electronic energies, gas phase; reactants and products apart; from a machine-learned potential)

[SiH3]/[CH:1]=C/C=[S:2] → [SiH3][CH:1]1C=C[S:2]1 (ring closure (ring of 4)): formed C1–S2; reaction energy +4.1 ± 0.4 kcal/mol

[SiH3]/C=[CH:1]/C=[S:2] → [SiH3]C=[C:1]=C[SH:2] ([1,3] hydrogen shift): broken C1–H3; formed S2–H3; reaction energy +14.6 ± 0.4 kcal/mol

COC(C)C(CN[CH3:1])=[C:2]=O → COC(C)/C(C[NH+]=[CH2:1])=[CH:2]\[O-] ([1,5] hydrogen shift): broken C1–H3; formed C2–H3; reaction energy +32.0 ± 0.7 kcal/mol

CNCC(=[C:1]=O)[CH:2](C)[O:3][CH3:4] → CNC/C([CH:1]=O)=[CH:2]\C.[O:3]=[CH2:4] (loss of formaldehyde): broken C2–O3, C4–H5; formed C1–H5; reaction energy +8.0 ± 0.7 kcal/mol

COC(C)C(C[NH:1]C)=[C:2]=[O:3] → COC(C)C1=[C:2]([OH:3])[N:1](C)C1 (rearrangement): broken N1–H4; formed N1–C2, O3–H4; reaction energy +10.7 ± 0.7 kcal/mol

CNCC(=[C:1]=O)[CH:2](OC)[CH3:3] → CNC/C([C:1](=O)[CH3:3])=[CH:2]\OC ([1,3] shift of a group): broken C2–C3; formed C1–C3; reaction energy -10.4 ± 0.7 kcal/mol

COC(C)C(CN[CH3:1])=[C:2]=[O:3] → COC(C)C1=[C:2]([OH:3])[CH2:1]NC1 (rearrangement): broken C1–H4; formed C1–C2, O3–H4; reaction energy -11.0 ± 0.7 kcal/mol

C/[CH:2]=N/C(=O)S.S/[N:1]=C1/CO1 → C[CH:2](/N=C(\[O-])S)/[N+:1](S)=C1\CO1 (addition): formed N1–C2; reaction energy +7.5 ± 0.8 kcal/mol

C[C:1](CCOSS)([OH:2])[Br:3] → C[C:1](CCOSS)=[O:2].[BrH:3] (loss of hydrogen bromide): broken C1–Br3, O2–H4; formed Br3–H4; reaction energy +12.3 ± 0.7 kcal/mol

C[C:1](O)([Br:2])[CH2:3]COSS → C/[C:1](O)=[CH:3]\COSS.[BrH:2] (loss of hydrogen bromide): broken C1–Br2, C3–H4; formed Br2–H4; reaction energy +23.4 ± 0.7 kcal/mol

SSOCC[C:2](Br)([CH3:1])[OH:3] → SSOCC[C:2](Br)=[CH2:1].[OH2:3] (loss of water): broken C1–H4, C2–O3; formed O3–H4; reaction energy +21.8 ± 0.6 kcal/mol